Hydrogen shift: 6 computed examples (electronic energies, gas phase; closed-shell steps only; machine-learned potential)

(barrier, reaction energy; kcal/mol)
CCN1CCN(OC)CC1=O>>CC[NH+]1CCN(OC)C=C1[O-]  84 ± 1  45 ± 1
C[C@@H]1C[C@](C=O)(CN)CNN1>>C[C@@H]1C[C@](C=O)(CN)[CH-]N[NH2+]1  64 ± 1  56 ± 1
C/C=C/N1N=CCCC1(C)F>>C/C=C/[NH+]1N=CC[CH-]C1(C)F  81 ± 1  78 ± 1
CC(C)PC1(C)CCN1>>CC(C)PC1(C)[CH-]C[NH2+]1  83 ± 1  66 ± 1
CC(C)(C)C1[CH+]CCC1>>CC(C)(C)C1C[CH+]CC1  23 ± 1  2 ± 1
C=C1/C(=C(/C)C=S)OCC1F>>C=C1[C@H](/C(C)=C/[S-])[O+]=C[C@@H]1F  86 ± 2  52 ± 2